Calculated reactions, lowest barriers found (gas phase, electronic energies; reactants and products apart; closed-shell steps only)

Reactant: C[C@@]1(ON)ON=C[C@H]1Cl
Product: Cc1oncc1Cl.[NH3+][O-]
Reaction energy: 28.8 ± 0.6 kcal/mol
Barrier: 38.1 ± 0.7 kcal/mol

Reactant: C[C@@]1(ON)ON=C[C@H]1Cl
Product: C[C@]12ON[C@H](NO1)[C@H]2Cl
Reaction energy: 3.2 ± 0.6 kcal/mol
Barrier: 58.9 ± 0.6 kcal/mol

Reactant: C[C@@]1(ON)ON=C[C@H]1Cl
Product: C=C1ON=CC1Cl.NO
Reaction energy: 25.6 ± 0.6 kcal/mol
Barrier: 65.5 ± 0.7 kcal/mol

Reactant: C[C@@]1(ON)ON=C[C@H]1Cl
Product: CC(ON)/C(Cl)=C\N=O
Reaction energy: 33.0 ± 0.7 kcal/mol
Barrier: 92.4 ± 0.6 kcal/mol

Reactant: CC(O)CN(N)SCN
Product: CC(O)CN([S-])[NH2+]CN
Reaction energy: 26.2 ± 0.6 kcal/mol
Barrier: 55.2 ± 0.8 kcal/mol

Reactant: CC(O)CN(N)SCN
Product: C/C=C/N(N)SCN.O
Reaction energy: 14.6 ± 0.6 kcal/mol
Barrier: 79.2 ± 0.6 kcal/mol

Reactant: CC(O)CN(N)SCN
Product: CC=O.CN(N)SCN
Reaction energy: 17.8 ± 0.6 kcal/mol
Barrier: 97.9 ± 0.6 kcal/mol

Reactant: NC(F)OC=O.NCC(F)C=O
Product: NC/C(F)=C\O[C@@H](O)O[C@H](N)F
Reaction energy: 5.7 ± 0.8 kcal/mol
Barrier: 45.0 ± 0.8 kcal/mol

Reactant: C[C@@H]1CCN[C@@]1(C)[SiH2]C=N
Product: C.CC1CCN=C1[SiH2]C=N
Reaction energy: 8.4 ± 0.7 kcal/mol
Barrier: 76.5 ± 2.1 kcal/mol

Reactant: C[C@@H]1CCN[C@@]1(C)[SiH2]C=N
Product: CCCC/N=C(\C)[SiH2]C=N
Reaction energy: 12.4 ± 0.7 kcal/mol
Barrier: 105.1 ± 0.7 kcal/mol